Computed reactions and their energies (gas phase, no zero-point energy; reactants and products apart; from a machine-learned potential)

reactant: O=C(F)[C@H]1[C@@H]2N[C@@H]21
product: N=C/C=C\C(=O)F
reaction energy: -43.2 ± 0.5 kcal/mol

reactant: O=C(F)[C@H]1[C@@H]2N[C@@H]21
product: N=C/C=C/C(=O)F
reaction energy: -44.1 ± 0.5 kcal/mol

reactant: O=C(F)[C@H]1[C@@H]2N[C@@H]21
product: O=C(F)C1C=NC1
reaction energy: -28.8 ± 0.5 kcal/mol

reactant: O=C(F)[C@H]1[C@@H]2N[C@@H]21
product: F.O=C=C1[C@H]2N[C@@H]12
reaction energy: 44.5 ± 0.5 kcal/mol

reactant: C/C=C1\CCN1.O=C=C1OCP1
product: C=CC1(O/C=C2/OCP2)CCN1
reaction energy: -20.5 ± 0.8 kcal/mol

reactant: O=NC#C/N=C\CS
product: O=NC=C=NC1CS1
reaction energy: -19.9 ± 0.6 kcal/mol

reactant: O=NC#C/N=C\CS
product: [C-]#[N+]/C=C\S.[CH]N=O
reaction energy: -7.4 ± 0.6 kcal/mol

reactant: CO/C=C(\O)NC(C)OC
product: CO/C=C(\[O-])[NH2+]C(C)OC
reaction energy: 22.2 ± 0.7 kcal/mol

reactant: CO/C=C(\O)NC(C)OC
product: C/C=N\C(O)=C\OC.CO
reaction energy: 16.4 ± 0.7 kcal/mol

reactant: CO/C=C(\O)NC(C)OC
product: COCC(=O)NC(C)OC
reaction energy: -27.0 ± 0.7 kcal/mol

reactant: CO/C=C(\O)NC(C)OC
product: C=CN/C(O)=C/OC.CO
reaction energy: 19.5 ± 0.7 kcal/mol

reactant: CO/C=C(\O)NC(C)OC
product: C=COC.CO/C=C(/N)O
reaction energy: 20.7 ± 0.7 kcal/mol

reactant: CC1C=NSN1C
product: C#N.C/C=[N+](/C)[S-]
reaction energy: 17.5 ± 0.5 kcal/mol

reactant: CC1C=NSN1C
product: C=NC(C)CN=S
reaction energy: 27.0 ± 2.1 kcal/mol

reactant: CC1C=NSN1C
product: C=C/C=N\SNC
reaction energy: 12.3 ± 0.5 kcal/mol

reactant: CC1C=NSN1C
product: C=NC(C)/C=N\S
reaction energy: 10.9 ± 0.5 kcal/mol

reactant: CC1C=NSN1C
product: CN/C(C)=C\N=S
reaction energy: 8.1 ± 0.5 kcal/mol

reactant: CC1C=NSN1C
product: C/N=C(/C)CN=S
reaction energy: 26.5 ± 2.1 kcal/mol

reactant: C/N=C/C1(C)CN1NC
product: C=[N+](NC)[C-](C)/C=N/C
reaction energy: 12.6 ± 0.6 kcal/mol

reactant: C1=COC2(C1)CN2
product: O/C=C\CC1=NC1
reaction energy: 13.2 ± 0.5 kcal/mol

reactant: C1=COC2(C1)CN2
product: NCc1ccco1
reaction energy: -27.7 ± 0.5 kcal/mol

reactant: C1=COC2(C1)CN2
product: N=C1CC(C=O)C1
reaction energy: -11.0 ± 0.5 kcal/mol

reactant: C1=COC2(C1)CN2
product: O=CCCC1=NC1
reaction energy: 6.5 ± 0.5 kcal/mol

reactant: C1=COC2(C1)CN2
product: O=C/C=C\C1CN1
reaction energy: 2.9 ± 0.5 kcal/mol

reactant: C1=COC2(C1)CN2
product: O=CC/C=C1\CN1
reaction energy: 13.7 ± 0.5 kcal/mol

reactant: C=C(C)NOC(C)C
product: CC(C)=N.CC(C)=O
reaction energy: -36.1 ± 0.6 kcal/mol

reactant: C=C(C)NOC(C)C
product: CC(C)=NOC(C)C
reaction energy: -14.7 ± 0.6 kcal/mol